Computed activation energies (electronic energies, gas phase)

Start: C[C@@H](C=S)C[C@H](C)F
→ C/C=C/S.C=C(C)F: activation energy 53 ± 1 kcal/mol
→ C/C=C\C(C)C=S.F: activation energy 60 ± 1 kcal/mol
→ C=CCC(C)C=S.F: activation energy 61 ± 1 kcal/mol
→ C=CCC(C)F.C=S: activation energy 67 ± 2 kcal/mol
→ C[C@@H]1C[C@](C)(F)[C@@H]1S: activation energy 70 ± 1 kcal/mol
Start: CC(=C=C=O)C1CO1
→ CC1=C2C(=O)OCC12: activation energy 48 ± 2 kcal/mol
→ CC(=C=C=O)CC=O: activation energy 63 ± 2 kcal/mol
→ CC(=O)C(C)=C=C=O: activation energy 64 ± 2 kcal/mol
Start: O=N[C@]1(F)C[C@H]1[SiH2]Br
→ [O-][N+]1=C(F)CC1[SiH2]Br: activation energy 33 ± 1 kcal/mol
→ [O-][N+]#CCC(Br)[SiH2]F: activation energy 41 ± 1 kcal/mol
→ O/N=C(\F)C/C=[SiH]\Br: activation energy 50 ± 1 kcal/mol
→ O/N=C(\F)C/C=[SiH]/Br: activation energy 50 ± 1 kcal/mol
Start: N[C@]1(CF)OSC[C@H]1Br
→ N=C(CF)C(Br)CSO: activation energy 41 ± 1 kcal/mol
→ C=CBr.[NH2+]=C(CF)O[S-]: activation energy 81 ± 2 kcal/mol